Easiest reactions found, calculated (gas phase, electronic energies; relative to separate molecules; closed-shell steps only; ±0.8 kcal/mol)

**C=C/C=C/OC.O=CCN=C=S**
→ C=C=CC(OC)/C(S)=N\CC=O: ΔE 15 kcal/mol; Ea = 59 kcal/mol